OCc1ccccn1 with 6 partners: lowest calculated barriers found (electronic energies, gas phase; relative to separate molecules; ±0.8 kcal/mol)

| partner | products | barrier (kcal/mol) | reaction energy (kcal/mol) |
|---|---|---|---|
| nitrone | CN1C[C@H]2C=C(CO)N=C[C@H]2O1 | 25.3 | 3.0 |
| furan | OCC1=N[C@H]2C=C[C@@H]1[C@@H]1C=CO[C@@H]12 | 33.7 | 6.7 |
| hydrogen cyanide | OCC1=N[C@H]2C=C[C@@H]1C=N2 | 38.6 | 14.3 |
| dimethylamine | CN(C)C1C=CCC(CO)=N1 | 40.0 | 7.5 |
| silane | OCC1=NCC=CC1[SiH3] | 41.3 | -0.1 |
| aniline | NC1=CC=C[C@H]2[C@H]3C=C[C@](CO)(N=C3)[C@@H]12 | 44.7 | 25.6 |